Calculated reaction path (gas phase, no zero-point energy; ±3 kJ/mol)

BN(N)NCOC(=O)O → BN(N)N=C.O=C(O)O

Start (Å)
B -2.0 -1.7 -0.1
N -1.1 -0.7 0.2
N -0.5 -0.6 1.4
N -0.9 0.4 -0.7
C 0.4 0.3 -1.4
O 1.5 0.2 -0.5
C 1.8 1.4 0.1
O 1.2 2.4 -0.0
O 2.8 1.2 1.0
H -2.6 -1.7 -1.1
H -2.1 -2.6 0.7
H -1.0 -1.1 2.1
H 0.5 -1.0 1.4
H -1.0 1.2 -0.2
H 0.5 1.1 -2.0
H 0.4 -0.7 -1.9
H 2.9 2.0 1.4

Saddle point (Å), 109 kJ/mol above the start
B -2.2 -1.6 -0.2
N -1.2 -0.7 0.3
N -0.6 -0.6 1.6
N -0.6 0.3 -0.5
C 0.1 -0.0 -1.5
O 2.1 0.2 -0.5
C 2.0 1.3 0.1
O 1.0 2.0 0.2
O 3.1 1.7 0.7
H -2.6 -1.4 -1.3
H -2.6 -2.4 0.6
H -1.3 -1.1 2.2
H 0.3 -1.1 1.6
H -0.2 1.2 -0.0
H 0.5 0.8 -2.1
H 0.1 -1.0 -1.9
H 2.9 2.5 1.1

Product (Å), 16 kJ/mol from the start
B -2.1 -1.7 -0.4
N -1.1 -0.8 -0.0
N -0.5 -0.8 1.3
N -0.6 0.2 -0.8
C -0.5 0.1 -2.0
O 2.3 0.0 0.8
C 2.2 1.2 0.9
O 1.2 1.9 0.6
O 3.2 1.9 1.5
H -2.7 -1.5 -1.4
H -2.4 -2.5 0.4
H -1.0 -1.5 1.8
H 0.5 -1.0 1.2
H 0.5 1.4 0.2
H -0.2 1.0 -2.6
H -0.8 -0.8 -2.5
H 2.9 2.8 1.5

Bond lengths, start to saddle to product (Å; atoms in order): N4-H14 1.01, 1.10, 1.80; C5-O6 1.46, 2.25, 3.98; O8-H14 2.46, 1.50, 0.99


C/C=C\N=C(/C)N(C)O → C=C/C=N\C(C)N(C)O ([1,5] hydrogen shift)

Start (Å)
C -0.8 -2.4 0.6
C 0.5 -2.1 1.2
C 1.2 -1.0 1.2
N 0.6 0.3 0.9
C 0.4 0.6 -0.3
C 0.6 -0.3 -1.5
N -0.0 1.9 -0.6
C -0.6 2.6 0.5
O -1.0 1.9 -1.7
H -1.4 -1.4 0.5
H -1.4 -3.0 1.2
H -0.8 -2.9 -0.4
H 1.1 -3.0 1.6
H 2.1 -0.9 1.7
H 1.3 -1.1 -1.3
H -0.3 -0.7 -1.9
H 1.1 0.3 -2.3
H -0.9 3.6 0.2
H -1.5 2.1 0.9
H 0.2 2.7 1.3
H -0.6 2.5 -2.3

Saddle point (Å), 180 kJ/mol above the start
C -0.5 -2.0 0.4
C 0.6 -1.9 1.3
C 1.5 -0.8 1.2
N 1.2 0.3 0.6
C 0.3 0.3 -0.4
C 0.6 -0.4 -1.7
N -0.3 1.6 -0.6
C -0.9 2.1 0.7
O -1.4 1.4 -1.4
H -0.6 -0.6 0.1
H -1.4 -2.5 0.9
H -0.4 -2.2 -0.6
H 0.6 -2.4 2.2
H 2.3 -0.8 1.9
H 1.3 -1.2 -1.5
H -0.2 -0.7 -2.2
H 1.2 0.4 -2.3
H -1.3 3.1 0.5
H -1.6 1.5 1.1
H -0.0 2.2 1.4
H -1.3 2.0 -2.2

Product (Å), 58 kJ/mol from the start
C -0.3 -2.6 0.7
C 0.5 -1.9 1.5
C 1.3 -0.7 1.3
N 1.2 0.2 0.5
C 0.1 0.3 -0.5
C 0.6 -0.3 -1.8
N -0.3 1.7 -0.6
C -0.7 2.2 0.7
O -1.5 1.7 -1.4
H -0.8 -0.3 -0.1
H -0.8 -3.5 1.0
H -0.3 -2.4 -0.4
H 0.5 -2.3 2.6
H 2.2 -0.7 1.9
H 0.9 -1.3 -1.7
H -0.3 -0.2 -2.5
H 1.4 0.4 -2.2
H -1.1 3.3 0.5
H -1.6 1.7 1.1
H 0.1 2.2 1.3
H -1.2 2.2 -2.2

Changing bonds at start, saddle and product (Å; atoms numbered as listed): C1-H10 1.09, 1.44, 2.54; C5-H10 2.77, 1.35, 1.10


CN[C@@]1(O)CCC[C@@H]1C → CC1CCCC1=O.CN (loss of methylamine)

Start (Å)
C 0.8 -2.1 -1.7
N -0.2 -1.1 -1.3
C 0.1 -0.4 -0.1
O -0.1 -1.3 1.0
C 1.5 0.2 0.1
C 1.3 1.2 1.2
C -0.2 1.6 1.2
C -0.8 0.8 0.0
C -2.3 0.5 0.2
H 1.0 -2.8 -0.9
H 0.5 -2.7 -2.6
H 1.8 -1.6 -2.0
H -0.3 -0.5 -2.1
H -0.9 -1.8 0.8
H 2.2 -0.6 0.3
H 1.8 0.7 -0.9
H 1.9 2.1 1.0
H 1.6 0.8 2.1
H -0.4 2.6 1.2
H -0.6 1.2 2.1
H -0.7 1.4 -0.9
H -2.9 1.4 0.3
H -2.4 -0.1 1.1
H -2.7 -0.1 -0.6

Saddle point (Å), 162 kJ/mol above the start
C 0.9 -1.9 -1.9
N -0.3 -1.4 -1.1
C 0.0 -0.5 0.1
O -0.4 -1.4 1.1
C 1.5 -0.0 0.3
C 1.4 1.2 1.3
C -0.1 1.6 1.3
C -0.7 0.8 0.1
C -2.2 0.7 0.2
H 1.6 -2.4 -1.2
H 0.5 -2.7 -2.6
H 1.4 -1.2 -2.4
H -1.0 -1.0 -1.7
H -0.6 -2.0 -0.2
H 2.1 -0.8 0.6
H 1.9 0.3 -0.7
H 2.0 2.0 1.0
H 1.7 0.8 2.3
H -0.2 2.7 1.2
H -0.6 1.3 2.2
H -0.5 1.4 -0.9
H -2.7 1.7 0.3
H -2.5 0.1 1.0
H -2.7 0.2 -0.7

Product (Å), 16 kJ/mol from the start
C 1.0 -1.6 -2.8
N -0.2 -0.8 -2.5
C -0.0 -0.6 0.7
O -0.5 -1.8 0.4
C 1.4 -0.3 1.1
C 1.4 1.2 1.1
C -0.0 1.6 1.5
C -0.9 0.6 0.7
C -2.3 0.4 1.2
H 1.5 -1.8 -1.8
H 0.7 -2.5 -3.2
H 1.6 -1.0 -3.4
H -0.7 -0.6 -3.3
H -0.8 -1.3 -1.9
H 1.6 -0.7 2.1
H 2.1 -0.8 0.4
H 1.7 1.6 0.1
H 2.2 1.6 1.8
H -0.3 2.6 1.3
H -0.2 1.4 2.6
H -0.9 0.9 -0.4
H -2.9 1.3 1.1
H -2.3 0.1 2.2
H -2.8 -0.4 0.6

Changing bonds at start, saddle and product (Å; atoms numbered as listed): N2-C3 1.45, 1.55, 3.18; O4-H14 0.96, 1.39, 2.39; N2-H14 2.37, 1.19, 1.01